Computed reactions, easiest found (gas phase, no zero-point energy; products apart; machine-learned potential)

# CC1SNC1=O
* C/C=C(\[O-])[NH+]=S, ΔE = 33.6 ± 2.0 kcal/mol, Ea = 39.2 ± 2.0 kcal/mol
* CC=S.N=C=O, ΔE = 2.0 ± 0.4 kcal/mol, Ea = 48.2 ± 0.5 kcal/mol
* CC(=C=O)SN, ΔE = 12.0 ± 0.4 kcal/mol, Ea = 80.0 ± 0.4 kcal/mol
* C[C-]1[S+]2NC12O, ΔE = 24.7 ± 0.4 kcal/mol, Ea = 82.2 ± 0.4 kcal/mol